Retro-[2+2] cycloaddition: 6 computed examples (gas phase, no zero-point energy; products apart; closed-shell steps only)

reaction energy, barrier in kJ/mol
CC(C)[C@@]12[BH2-][OH+][C@]1(NO)CC2 → BO.CC(C)C1=C(NO)CC1: -48 ± 3, 97 ± 3
C[C@@H]1N(C)C[SiH2][C@H]2OCN21 → C=O.CC1N=C[SiH2]CN1C: 3 ± 3, 140 ± 3
CNC1[BH2-][NH+](OC)C1 → BNOC.C=CNC: -20 ± 2, 175 ± 2
C=C1NC(=O)S1 → C=C=N.O=C=S: 41 ± 2, 197 ± 2
CSC[Si]1(C)CCN1 → C=C.CSC[Si](C)=N: 179 ± 2, 225 ± 3
C[C@@H]1CC[C@]1(C)C(C)(C)Cl → C=C(C)C(C)(C)Cl.C=CC: 74 ± 3, 262 ± 9